Computed reactions, easiest found (electronic energies, gas phase; relative to separate molecules; from a machine-learned potential, ±3 kJ/mol)

Reactions of NC/C=C\ON.[SiH3]CC1=CN1
- NCC[C@H](ON)[C@]1(C[SiH3])C=N1: barrier 72 kJ/mol, ΔE -232 kJ/mol  (addition)